Loss of hydrogen fluoride, calculated (electronic energies, gas phase; products apart, ions in contact; closed-shell steps only; from a machine-learned potential)

reaction energy, barrier in kJ/mol
- CC#C/C(C)=C(\C)OF → C=C(C#CC)C(C)=O.F: -304 ± 3, 26 ± 9
- CC(C)(C[OH2+])OC(F)(F)F → CC(C)(CO)[O+]=C(F)F.F: 24 ± 3, 40 ± 3
- CCC(N)(F)NO → CC/C(N)=[NH+]\[O-].F: 87 ± 2, 76 ± 2
- C=NC(N)(F)CC → C=NC(=N)CC.F: 62 ± 2, 147 ± 2
- C[C@]12CB1SS[C@@]2(N)F → CC12CB1SSC2=N.F: 36 ± 3, 168 ± 3
- CN1C=COCC1F → CN1C=COC=C1.F: 70 ± 2, 189 ± 2
- O=C(F)C(S)CO → F.O=C1OCC1S: 66 ± 2, 197 ± 2
- C[C@H]1C[C@@H](Cl)[C@](C)(F)O1 → C=C1O[C@@H](C)C[C@H]1Cl.F: 95 ± 3, 206 ± 3
- C[C@H]1C[C@@H](Cl)[C@](C)(F)O1 → CC1=C(Cl)CC(C)O1.F: 86 ± 3, 213 ± 3
- CO[C@H](C=N)[C@H](O)F → CO/C(C=N)=C\O.F: 53 ± 2, 231 ± 2
- C#CSC(C)F → C#CSC=C.F: 66 ± 2, 253 ± 2
- C/C=C(\F)CC=O → CC=C=CC=O.F: 91 ± 2, 283 ± 2
- C=[N+](CCCl)[B-](F)(F)F → C=[N+]([CH-]CCl)B(F)F.F: 307 ± 3, 304 ± 3
- CCC[C@H]1[C@H](C)[C@@]1(C)F → CCCC1C(C)=C1C.F: 140 ± 3, 311 ± 3
- C[C@H]1C[C@]1(F)OC#N → CC1C=C1OC#N.F: 184 ± 2, 351 ± 2